Isomers, calculated energies in kJ/mol (gas phase, no zero-point energy; best shapes found; machine-learned potential, ±1.8 kJ/mol)

C=C(N)C(=N)[SiH3] < NC1=CN([SiH3])C1 < N=C1CNC1[SiH3] < CNC([SiH3])=C=N < NC1=C([SiH3])NC1 < NC1=[C-][NH+]([SiH3])C1 < NC1=C([SiH2-])[NH2+]C1
0, 53, 76, 84, 88, 252, 266

CSC1CCSC1 < C=CCCSSC < C=CCSCSC
0, 54, 84